Easiest reactions found, calculated (gas phase, electronic energies; relative to separate molecules; machine-learned potential)

reaction, barrier, reaction energy (kcal/mol)
NCCNC=S.O=NC#CCF>>NCCNC1ON=C=C(CF)S1,11.0 ± 0.9,-14.7 ± 0.8
NCCNC=S.O=NC#CCF>>NCCN(C=S)C(C#[N+][O-])CF,34.4 ± 2.2,-46.4 ± 0.8
NCCNC=S.O=NC#CCF>>NCC/N=C\S/C(=C/CF)N=O,36.1 ± 0.8,-34.6 ± 0.8